Partners for COC(=O)OC: lowest calculated barriers found (gas phase, no zero-point energy; relative to the pair in contact; products in contact; machine-learned potential)

- azide ion → CN=[N+]=[N-].COC(=O)[O-] (barrier 79 ± 3 kJ/mol, reaction energy -27 ± 3 kJ/mol)
- nitronium → C=[O+]C(=O)OC.O=NO (barrier 196 ± 9 kJ/mol, reaction energy -62 ± 3 kJ/mol)
- acetaldehyde enolate → C=COC.COC(=O)[O-] (barrier 55 ± 2 kJ/mol, reaction energy -79 ± 2 kJ/mol)
- hydroxide → O.[CH2-]OC(=O)OC (barrier 26 ± 1 kJ/mol, reaction energy 20 ± 1 kJ/mol)
- borohydride → B.C.COC(=O)[O-] (barrier 87 ± 2 kJ/mol, reaction energy -31 ± 2 kJ/mol)
- bromide → CBr.COC(=O)[O-] (barrier 92 ± 2 kJ/mol, reaction energy 45 ± 2 kJ/mol)
- dihydrogen phosphate → COC(O)(OC)OP(=O)([O-])O (barrier 60 ± 3 kJ/mol, reaction energy 28 ± 3 kJ/mol)
- nitrite → COC(=O)[O-].C[N+](=O)[O-] (barrier 74 ± 3 kJ/mol, reaction energy -47 ± 3 kJ/mol)
- chloride → CCl.COC(=O)[O-] (barrier 81 ± 2 kJ/mol, reaction energy 18 ± 2 kJ/mol)
- methanethiolate → COC(=O)[O-].CSC (barrier 50 ± 2 kJ/mol, reaction energy -114 ± 2 kJ/mol)